Easiest calculated reactions found for O/C=C/c1ccccc1, by partner (electronic energies, gas phase; relative to separate molecules; from a machine-learned potential)

| partner | products | barrier (kJ/mol) | reaction energy (kJ/mol) |
|---|---|---|---|
| borane | BC(CO)c1ccccc1 | -36 ± 3 | -117 ± 3 |
| formaldehyde oxide | O[C@H]1OOC[C@@H]1c1ccccc1 | -26 ± 2 | -286 ± 2 |
| hydrogen bromide | OC(Br)Cc1ccccc1 | 93 ± 3 | -83 ± 3 |
| hydrogen chloride | OC(Cl)Cc1ccccc1 | 112 ± 3 | -77 ± 3 |
| nitric acid | O[C@H]1ON(O)O[C@@H]1c1ccccc1 | 127 ± 4 | -53 ± 4 |
| methyl vinyl ether | CO[C@H]1C[C@H]2C=CC=CC2=C[C@H]1O | 147 ± 2 | -44 ± 2 |
| hydrogen fluoride | OC(F)Cc1ccccc1 | 162 ± 3 | -74 ± 3 |
| imidazole | O=C[C@H](c1ccccc1)[C@@H]1CN=CN1 | 163 ± 4 | -40 ± 4 |
| formic acid | O=COC(CO)c1ccccc1 | 175 ± 2 | -41 ± 2 |
| phosphine | OC(P)Cc1ccccc1 | 196 ± 3 | -82 ± 3 |
| ethanol | CCOC(O)Cc1ccccc1 | 198 ± 2 | -92 ± 2 |